Reactions found by calculation (gas phase, electronic energies; reactants and products apart; closed-shell steps only; machine-learned potential)

CCO[N:1]=[C:2]=O.C[NH:4]C(ON)=[CH2:3] → CCO[NH:1][C:2](=O)[CH2:3]/C(ON)=[N:4]/C (addition): broken N4–H5; formed N1–H5, C2–C3; barrier 10 ± 1 kcal/mol, ΔE -36 ± 1 kcal/mol

C#C[CH:1]1C[CH:2]=N1.C1NP[N:4]=[CH:3]S1 → C#C[C:1]1=N[CH:2]([N:4]2PNCS[CH2:3]2)C1 (addition): broken C1–H5; formed C2–N4, H5–C3; barrier 35 ± 1 kcal/mol, ΔE -17 ± 1 kcal/mol

C1=NC([C:2]#[CH:1])C1.C1=N[PH:3]NCS1 → C1=NC([C:2](=[CH2:1])[P:3]2N=CSCN2)C1 (addition): broken P3–H4; formed C1–H4, C2–P3; barrier 41 ± 1 kcal/mol, ΔE -46 ± 1 kcal/mol

OC(O)(O)[CH:2]=[O:1].S=[C:3]=C1N[NH:4]1 → OC(O)(O)[CH2:2][O:1][C:3](=S)C1=[N:4]N1 (addition): broken N4–H5; formed O1–C3, C2–H5; barrier 33 ± 1 kcal/mol, ΔE -30 ± 1 kcal/mol

O=CC(O)(O)[OH:1].S=[C:2]=C1N[NH:3]1 → O=CC(O)(O)[OH:1].S=[CH:2]C1=[N:3]N1 (exchange): broken O1–H4, N3–H5; formed O1–H5, H4–C2; barrier 46 ± 1 kcal/mol, ΔE -9 ± 1 kcal/mol

CPC(=C=S)[NH2:1].CSN[N:3]=[CH2:2] → CPC(=C=S)[NH:1][CH2:2][NH:3]NSC (addition): broken N1–H4; formed N1–C2, H4–N3; barrier 51 ± 1 kcal/mol, ΔE -10 ± 1 kcal/mol

CC1C[N:2](S[CH3:1])[CH2:3]1 → CC(C[N:2]=S=[CH2:1])[CH3:3] (rearrangement): broken C1–H4, N2–C3; formed C3–H4; barrier 72 ± 2 kcal/mol, ΔE 12 ± 1 kcal/mol

CCC/[CH:1]=C\[CH2:2][CH2:3][SH:4] → CCC[CH2:1]C=[CH2:2].[CH2:3]=[S:4] (fragmentation): broken C2–C3, S4–H5; formed C1–H5; barrier 43 ± 1 kcal/mol, ΔE 28 ± 1 kcal/mol

SCC/[CH:4]=C\[CH2:3][CH2:2][CH3:1] → SCC[CH2:4]C=[CH2:3].[CH2:1]=[CH2:2] (loss of ethylene): broken C1–H5, C2–C3; formed C4–H5; barrier 63 ± 1 kcal/mol, ΔE 28 ± 1 kcal/mol

CCC/[CH:1]=[CH:2]\C[CH2:3]S → CCC[CH2:1][C@H:2]1C[C@@H:3]1S (rearrangement): broken C3–H4; formed C1–H4, C2–C3; barrier 77 ± 2 kcal/mol, ΔE 6 ± 1 kcal/mol

C=C1CC[NH:1][C:2]1(F)[Cl:3] → C=C1CC[N:1]=[C:2]1F.[ClH:3] (loss of hydrogen chloride): broken N1–H4, C2–Cl3; formed Cl3–H4; barrier 22 ± 1 kcal/mol, ΔE 8 ± 1 kcal/mol

F[C:2]1([Cl:3])NCCC1=[CH2:1] → F[C:2]1=C([CH2:1][Cl:3])CCN1 ([1,3] shift of a group): broken C2–Cl3; formed C1–Cl3; barrier 29 ± 1 kcal/mol, ΔE 3 ± 1 kcal/mol

C=C1CC[NH:1][C:2]1(Cl)[F:3] → C=C1CC[N:1]=[C:2]1Cl.[FH:3] (loss of hydrogen fluoride): broken N1–H4, C2–F3; formed F3–H4; barrier 42 ± 1 kcal/mol, ΔE 7 ± 1 kcal/mol

C=CC[CH:1]1N[S:2]1 → C=CC/[CH:1]=[NH+]/[S-:2] (ring opening): broken C1–S2; barrier 28 ± 1 kcal/mol, ΔE -1 ± 1 kcal/mol

C=CC[CH:1]1N[S:2]1 → C=CC/[CH:1]=[NH+]\[S-:2] (ring opening): broken C1–S2; barrier 31 ± 1 kcal/mol, ΔE -3 ± 1 kcal/mol

C=CC[CH:1]1[NH:2][S:3]1 → C=CC[C:1](=[NH:2])[SH:3] (rearrangement): broken C1–H4, N2–S3; formed S3–H4; barrier 47 ± 2 kcal/mol, ΔE -21 ± 1 kcal/mol

C=CC[CH:1]1[NH:2][S:3]1 → C=CC/[CH:1]=[N:2]/[SH:3] (rearrangement): broken C1–S3, N2–H4; formed S3–H4; barrier 58 ± 1 kcal/mol, ΔE -6 ± 1 kcal/mol